Easiest reactions found, calculated (electronic energies, gas phase; reactants and products apart; closed-shell steps only; from a machine-learned potential)

# C#COOC.C=C=C1ON1C
→ C=C=C([O-])[N+]1(C)C=C1OOC: barrier 13.3 ± 0.8 kcal/mol, energy change -31.5 ± 0.8 kcal/mol

# C=NC(C)(C)N
→ C=N.CC(C)=N: barrier 59.1 ± 0.4 kcal/mol, energy change +16.7 ± 0.4 kcal/mol
→ C=C(C)N.C=N: barrier 67.2 ± 0.4 kcal/mol, energy change +20.5 ± 0.4 kcal/mol
→ CN1CC1(C)N: barrier 83.9 ± 2.0 kcal/mol, energy change +17.1 ± 0.4 kcal/mol
→ [C-]#[N+]C(C)(C)N.[H][H]: barrier 84.8 ± 0.4 kcal/mol, energy change +28.9 ± 0.4 kcal/mol
→ C.C=NC(C)=N: barrier 101.4 ± 0.4 kcal/mol, energy change +12.9 ± 0.4 kcal/mol

# N=C(N)C(=O)[C@@]1(S)C[C@H]1S
→ N=C(N)C(=O)C(=S)CCS: barrier 57.9 ± 0.7 kcal/mol, energy change -3.1 ± 0.7 kcal/mol
→ CC(S)(C=S)C(=O)C(=N)N: barrier 61.7 ± 0.7 kcal/mol, energy change -5.8 ± 0.7 kcal/mol
→ N=C(N)C(=O)C(=[SH+])CC[S-]: barrier 69.7 ± 0.7 kcal/mol, energy change +31.0 ± 2.1 kcal/mol

# C=CC(OC)=C1CCC1
→ C=C[C-]([O+]=C)C1CCC1: barrier 56.1 ± 0.4 kcal/mol, energy change +39.9 ± 2.0 kcal/mol
→ C=O.CC=C=C1CCC1: barrier 62.4 ± 0.4 kcal/mol, energy change +24.9 ± 0.4 kcal/mol
→ C/C=C(\OC)C1=CCC1: barrier 69.7 ± 0.4 kcal/mol, energy change -0.3 ± 0.4 kcal/mol